Easiest reactions found, calculated (gas phase, no zero-point energy; reactants and products apart; from a machine-learned potential)

product, barrier, reaction energy (kcal/mol)

**C=N/C(C)=C(/F)C(=O)N(C)C**
CC1=NCOC(N(C)C)=C1F	14.2 ± 0.8	2.8 ± 0.8
CC1=NC[N+](C)(C)C([O-])=C1F	19.5 ± 0.8	4.7 ± 0.8
C/N=C1\CC1(F)C(=O)N(C)C	75.1 ± 2.1	20.6 ± 0.8
C=N[C@@H](C)[C@]1(F)CN(C)C1=O	98.7 ± 0.8	-4.1 ± 0.8

---

**C=C=C/C(=C/Cl)CC**
C=C1C=C(CC)C1Cl	30.3 ± 0.6	-7.8 ± 0.6
C#C/C=C(/CC)CCl	48.5 ± 0.6	-1.4 ± 0.6
C#CC.CCC#CCl	78.9 ± 0.6	43.9 ± 0.6

---

**CC(C)=C=C=CCN**
C#CC=C(C)C.C=N	47.6 ± 0.6	14.4 ± 0.6
C=C(C)C#CCCN	64.1 ± 0.6	-7.9 ± 0.6
CC(C)=C=C=[C-]C[NH3+]	64.5 ± 0.6	61.2 ± 0.6
CC(C)C#CC1CN1	67.3 ± 0.6	7.3 ± 0.6

---

**NC12C=CC=C1CC2**
NC1=CC=CC12CC2	14.5 ± 0.6	-16.3 ± 0.6
C=C1C=C[C@@H]2C[C@]12N	44.2 ± 2.1	-12.4 ± 0.6
C=C1C=CC=C(N)C1	53.7 ± 0.6	-29.4 ± 0.6
NC1C=CC2=C1CC2	56.3 ± 0.6	8.1 ± 0.6

---

**C/C(O)=C(\O)C(C)O**
C/C=C(\O)C(C)=O.O	32.7 ± 0.3	-7.0 ± 0.3
C/C=C(/O)C(C)=O.O	36.8 ± 0.3	-1.6 ± 0.3
C.CC(=O)/C(O)=C/O	62.4 ± 0.3	3.4 ± 0.3
C=C/C(O)=C(/C)O.O	75.5 ± 0.3	13.0 ± 0.3
C=C=C(O)C(C)O.O	87.6 ± 0.3	30.0 ± 0.3

---

**C=NC(=N)Cl.CC1C=C(F)N1**
C[C@@H]1N[C@]2(F)NC(Cl)=NC[C@H]12	11.1 ± 0.8	-56.2 ± 0.8
C[C@@H]1N[C@]2(F)CN=C(Cl)N[C@H]12	20.4 ± 0.8	-53.0 ± 0.8
C[C@@H]1N[C@@]2(F)CN=C(Cl)N[C@@H]12	23.8 ± 0.8	-53.6 ± 0.8
CC1C=C(F)N1C/N=C(\N)Cl	29.9 ± 0.8	-24.8 ± 0.8
CC1=CC(F)(CNC(=N)Cl)N1	30.9 ± 0.9	-39.7 ± 0.8
C[C@@H]1N=C(F)[C@H]1N(C)C(=N)Cl	36.7 ± 0.8	-35.5 ± 0.8

---

**CC(CO)(CS)SN**
C/C(=C/S)CO.[NH3+][S-]	47.0 ± 0.6	41.8 ± 0.6
CC(CO)(CS)[NH2+][S-]	64.0 ± 2.1	12.0 ± 0.6
C/C(=C\O)CS.NS	76.3 ± 2.1	23.7 ± 0.6
CC(O)(CS)CSN	77.3 ± 0.6	-0.8 ± 0.6
C=S.CC(CO)SN	80.4 ± 0.6	30.2 ± 0.6
CC(S)(CCO)SN	84.7 ± 0.6	2.9 ± 0.6
C=O.CC(CS)SN	92.7 ± 0.6	21.5 ± 0.6

---

**C=C1[C@@H](CS)OC[C@]1(C)N**
C[C@]1(N)CO[C@@H]2CS[C@@]21C	54.1 ± 2.2	-5.9 ± 0.7
C[C@]1(N)CO[C@@H]2CSC[C@@H]21	67.2 ± 2.1	-15.7 ± 0.7
C[C@]1(N)CO[C@]2(CS)C[C@@H]21	73.4 ± 0.7	10.2 ± 0.7
C=C1COC(CS)C1=C.N	75.2 ± 0.7	17.8 ± 0.7
C=C1OCC(C)(N)C1=C.S	77.2 ± 0.7	15.0 ± 0.7
C/C(=C/CS)C(C)(N)C=O	80.6 ± 2.1	3.0 ± 0.7
C=CC(CS)OCC(C)=N	98.7 ± 0.7	14.3 ± 0.7
C=C(C(C)=N)C(CS)OC	102.9 ± 0.7	11.7 ± 0.7
C=C1COCC1(C)N.C=S	107.8 ± 0.7	31.0 ± 0.7

---

**CN[C@@]1(C)[C@H](C)[C@H]1F**
CCC(F)/C(C)=N/C	44.1 ± 0.6	-18.9 ± 0.6
CNC1(C)C=C1C.F	74.6 ± 0.6	30.2 ± 0.6

---

**C[C@@H](C=O)C[C@H](N)O**
CC(C=O)CC=O.N	43.0 ± 0.6	10.4 ± 0.6
CC(C=O)CC=N.O	59.7 ± 0.6	13.8 ± 0.6
CC(C)C=O.N=CO	100.4 ± 0.6	11.1 ± 0.6

---

**CPCOC1=CCO1**
C=CC(=O)OCPC	25.2 ± 0.6	-40.4 ± 0.6
C1CC2(CPCO2)O1	60.0 ± 0.6	-26.9 ± 0.6
C#COCPC.C=O	72.5 ± 0.6	34.2 ± 0.6

---

**CC1CCCC1=C=CO**
CC1CCC/C1=C/C=O	48.6 ± 0.4	-23.6 ± 0.4
C=CCCCC#CCO	58.9 ± 0.4	21.7 ± 0.4
C#CC1=C(C)CCC1.O	69.4 ± 0.4	7.1 ± 0.4
C=CC(C)C(=C)/C=C/O	80.2 ± 2.0	2.5 ± 0.4
C=CCC(=C/C)/C=C/O	81.7 ± 2.0	1.7 ± 0.4